Calculated reactions, lowest barriers found (electronic energies, gas phase; products apart; closed-shell steps only)

reaction, barrier, reaction energy (kJ/mol)
CN[C@]1(C)O[C@@H]1O>>C/N=C(\C)C(O)O,70 ± 2,-64 ± 2
CN[C@]1(C)O[C@@H]1O>>CNC(C)C(=O)O,94 ± 2,-141 ± 2
CN[C@]1(C)O[C@@H]1O>>C=C(NC)C(O)O,112 ± 2,-49 ± 2
CN[C@]1(C)O[C@@H]1O>>CNC(C)(O)C=O,172 ± 2,-67 ± 2
CN[C@]1(C)O[C@@H]1O>>CNC(C)=O.[CH]O,188 ± 2,189 ± 2
CC1=CCC[C@](C)(O)[C@@H]1C>>C[C@H]1[C@]2(C)CCC[C@@]1(C)O2,299 ± 2,35 ± 2
CC1=CCC[C@](C)(O)[C@@H]1C>>CC/C(C)=C\CCC(C)=O,361 ± 2,37 ± 2
CC1=CCC[C@](C)(O)[C@@H]1C>>C.CC1=CCCC(=O)C1C,366 ± 2,35 ± 2
CC1=CCC[C@](C)(O)[C@@H]1C>>CC/C=C(/C)C(C)C(C)=O,367 ± 2,35 ± 2
CC1=CCC[C@](C)(O)[C@@H]1C>>C=C(O)C(C)/C(C)=C\CC,471 ± 2,84 ± 2
CC[C@](C)(N)C[C@H](C)Br>>Br.C/C=C/C(C)(N)CC,197 ± 3,87 ± 3
CC[C@](C)(N)C[C@H](C)Br>>Br.C=CCC(C)(N)CC,217 ± 3,91 ± 3
CC[C@](C)(N)C[C@H](C)Br>>CCC(C)(N)CCCBr,289 ± 3,6 ± 3
CC[C@](C)(N)C[C@H](C)Br>>C/C=C(\C)CC(C)Br.N,322 ± 3,61 ± 3
CC[C@](C)(N)C[C@H](C)Br>>C.CCC(=N)CC(C)Br,360 ± 9,50 ± 3
CC[C@](C)(N)C[C@H](C)Br>>C=C.C[C-]([NH3+])CC(C)Br,372 ± 3,358 ± 3
CC[C@](C)(N)C[C@H](C)Br>>CC(C)Br.CCC(C)=N,417 ± 3,55 ± 3
CC[C@](C)(N)C[C@H](C)Br>>C=C(N)CC(C)Br.CC,445 ± 3,75 ± 3
CC[C@](C)(N)C[C@H](C)Br>>CC(Br)CC(C)(C)CN,493 ± 3,5 ± 3
C[C@H]1C(=S)[C@H](Cl)C[C@@H]1Cl>>CC1=C(S)[C@H](Cl)C[C@@H]1Cl,204 ± 3,-17 ± 3
C[C@H]1C(=S)[C@H](Cl)C[C@@H]1Cl>>CC1=CCC(Cl)C1=S.Cl,224 ± 3,39 ± 3
C[C@H]1C(=S)[C@H](Cl)C[C@@H]1Cl>>C[C@H]1C(=S)C=C[C@@H]1Cl.Cl,233 ± 3,43 ± 3
C[C@H]1C(=S)[C@H](Cl)C[C@@H]1Cl>>C[C@@H]1C=C[C@@H](Cl)C1=S.Cl,256 ± 3,76 ± 3
C[C@H]1C(=S)[C@H](Cl)C[C@@H]1Cl>>C[C@@H]1C[C@@H](Cl)C(=S)[C@H]1Cl,323 ± 3,9 ± 3
CO[C@]1(N)NNCC[C@]1(C)N>>CO[C@]1([NH3+])[N-]NCC[C@]1(C)N,240 ± 3,209 ± 3
BCC1OP(CC)C1(O)O>>BCC1OP(CC)C1=O.O,197 ± 3,24 ± 3
BCC1OP(CC)C1(O)O>>BCC(OPCC)C(=O)O,215 ± 9,-77 ± 3
BCC1OP(CC)C1(O)O>>BCCOP(CC)C(=O)O,310 ± 3,-82 ± 3
N#CC(S)(Br)C=O>>Br.N#CC(=S)C=O,170 ± 9,56 ± 2
N#CC(S)(Br)C=O>>O=CC1(S)N=C1Br,212 ± 9,119 ± 2
N#CC(S)(Br)C=O>>O=CN=C=C(S)Br,245 ± 2,82 ± 2
N#CC(S)(Br)C=O>>N=C1SC1(Br)C=O,271 ± 2,53 ± 2
C=CO[C@H](CC)[C@H](C)Cl>>C/C=C/C(C)Cl.CC=O,199 ± 3,23 ± 3
C=CO[C@H](CC)[C@H](C)Cl>>CC/C=C(/C)Cl.CC=O,206 ± 3,21 ± 3
C=CO[C@H](CC)[C@H](C)Cl>>C=COC(C=C)CC.Cl,240 ± 3,85 ± 3
C=CO[C@H](CC)[C@H](C)Cl>>C=CO/C(=C\C)CC.Cl,242 ± 3,71 ± 3
C=CO[C@H](CC)[C@H](C)Cl>>CC[C@H]1O[C@@H](C)C[C@@H]1Cl,382 ± 3,-77 ± 3